Lowest calculated barriers found (electronic energies, gas phase; relative to separate molecules; products apart, ions in contact; closed-shell steps only)

BrN=C1CC1.FCC1(Br)CO1
→ FC/C(Br)=[O+]/CN=C1CC1.[Br-]: ΔE = +72 ± 9 kJ/mol, Ea = 283 ± 9 kJ/mol

* * *

C=C(CO)NN
→ CC1(NN)CO1: ΔE = +41 ± 2 kJ/mol, Ea = 213 ± 2 kJ/mol
→ C/C(CO)=N/N: ΔE = -33 ± 2 kJ/mol, Ea = 237 ± 2 kJ/mol  ([1,3] hydrogen shift)
→ C/C(CO)=[NH+]/[NH-]: ΔE = +47 ± 2 kJ/mol, Ea = 317 ± 2 kJ/mol  ([1,4] hydrogen shift)

* * *

CC1NC(CS)(CS)O1
→ CC=N.O=C(CS)CS: ΔE = +19 ± 3 kJ/mol, Ea = 157 ± 3 kJ/mol  (retro-[2+2] cycloaddition)
→ CC=O.N=C(CS)CS: ΔE = +17 ± 3 kJ/mol, Ea = 181 ± 3 kJ/mol  (retro-[2+2] cycloaddition)
→ C[C@@H]1NC[C@@](S)(CS)O1: ΔE = -60 ± 3 kJ/mol, Ea = 322 ± 3 kJ/mol